Computed activation energies (gas phase, no zero-point energy; closed-shell steps only; ±0.7 kcal/mol)

{"reactant": "C=N[C@H](CO)C[C@@H](N)CC", "reactions_kcal_mol": [{"product": "C=O.CCC(N)C/C=N\\C", "barrier": 53.7, "type": "loss of formaldehyde"}, {"product": "CC[C@@]1(N)CN[C@H](CO)C1", "barrier": 99.4}, {"product": "C=NC(C)CO.CCC=N", "barrier": 107.3}]}

* * *

{"reactant": "C=NCC(S)(NC)OC", "reactions_kcal_mol": [{"product": "CNC1(OC)CNCS1", "barrier": 26.8}, {"product": "C=NCC(=S)NC.CO", "barrier": 29.6, "type": "loss of methanol"}, {"product": "C/N=C(\\S)OC.C=NC", "barrier": 53.4}, {"product": "C/N=C(/S)OC.C=NC", "barrier": 56.1}]}

* * *

{"reactant": "C/C=C(\\O[C@H](C)S)[C@](C)(N)P", "reactions_kcal_mol": [{"product": "CC=S.CCC(=O)C(C)(N)P", "barrier": 30.0}, {"product": "C/C=C(\\O)C(C)(N)P.CC=S", "barrier": 38.4}, {"product": "C=CS.CCC(=O)C(C)(N)P", "barrier": 41.7}]}

* * *

{"reactant": "O=C1CCC1=C(Br)Br", "reactions_kcal_mol": [{"product": "C=C.O=C=C=C(Br)Br", "barrier": 64.1, "type": "retro-[2+2] cycloaddition"}, {"product": "OC1=CCC1=C(Br)Br", "barrier": 83.8}]}

* * *

{"reactant": "C[C@H]1C[C@@H](Cl)C(=C=S)C1=S", "reactions_kcal_mol": [{"product": "CC1C=CC(=C=S)C1=S.Cl", "barrier": 46.2, "type": "loss of hydrogen chloride"}, {"product": "CC1=C(S)C(=C=S)C(Cl)C1", "barrier": 57.4}, {"product": "CC1=C2SS[C][C@@H]2[C@H](Cl)C1", "barrier": 73.5}]}

* * *

{"reactant": "CCC(O)C(N)(N)CO", "reactions_kcal_mol": [{"product": "CCC(O)C(=N)CO.N", "barrier": 63.6, "type": "loss of ammonia"}, {"product": "C/C=C/C(N)(N)CO.O", "barrier": 71.4, "type": "loss of water"}, {"product": "CC.NC(N)(C=O)CO", "barrier": 94.2, "type": "loss of ethane"}]}